Loss of water, calculated (gas phase, no zero-point energy; products apart, ions in contact; closed-shell steps only)

reaction energy in kcal/mol
OCC1C=CC(F)=[O+]1 → C=C1C=CC(F)=[O+]1.O: 3.5 ± 0.6
C=C=C1NC(O)NN=C1Cl → C=C=C1N=CNN=C1Cl.O: 4.0 ± 0.7
B[C@@H]([C@@H](C)F)N(O)CO → CC(F)C1=NC[OH+][BH2-]1.O: -43.0 ± 0.6
C=CONC(O)OC → C=CO/N=C\OC.O: 9.2 ± 0.6
O[C@@H]1N=C2C[C@H](CS2)N1 → C1=NC2CSC(=N1)C2.O: 14.3 ± 0.7
OCC/C=N\C#CBr → C=C/C=N\C#CBr.O: 8.4 ± 0.6
C=C1N[C@@H](O)[C@H]1S → C=C1N=CC1S.O: 20.9 ± 0.5
C/C(=C(\O)[C@@H](C)S)[C@H](C)CO → C=C(C)/C(C)=C(/O)C(C)S.O: 6.9 ± 0.8
C/N=C(C)\C(=N/C)C(C)O → C=CC(=N/C)/C(C)=N\C.O: 14.8 ± 0.7
C[C@@H](O)[C@@]1(C)BC=CO1 → C=CC1(C)BC=CO1.O: 16.4 ± 0.6
C=C(CCO)C(=N)F → C=CC(=C)C(=N)F.O: 11.1 ± 0.6
CC(O)CC#CO → C=CCC#CO.O: 17.4 ± 0.3
C#CC(N)(N)C(C)O → C#CC(N)(N)C=C.O: 20.1 ± 0.6
C[C@@]1(O)C[SiH2][C@H](C=O)C1 → CC1=CC(C=O)[SiH2]C1.O: 16.0 ± 0.6
CCCCN1CC1O → CCCCN1C=C1.O: 56.5 ± 0.6